Lowest calculated barriers found (gas phase, electronic energies; reactants and products apart)

reactant: CCSC(O)(F)O[SiH3]
product: CCSC(=O)O.F[SiH3]
reaction energy: -83 ± 2 kJ/mol
barrier: 92 ± 2 kJ/mol

reactant: CCSC(O)(F)O[SiH3]
product: CCSC(=O)F.O[SiH3]
reaction energy: -11 ± 2 kJ/mol
barrier: 120 ± 2 kJ/mol

reactant: CCSC(O)(F)O[SiH3]
product: CCSC(=O)O[SiH3].F
reaction energy: -41 ± 2 kJ/mol
barrier: 158 ± 2 kJ/mol

reactant: CCSC(O)(F)O[SiH3]
product: CCS.O=C(F)O[SiH3]
reaction energy: -7 ± 2 kJ/mol
barrier: 166 ± 2 kJ/mol

reactant: CC(N)C(=N)O.CC[Si](C)(S)Br
product: CC(N)C(N)=O.CC[Si](C)(S)Br
reaction energy: -52 ± 4 kJ/mol
barrier: 170 ± 4 kJ/mol

reactant: CC(N)C(=N)O.CC[Si](C)(S)Br
product: CC[Si@@](S)(Br)N[C@@](C)(O)[C@H](C)N
reaction energy: -98 ± 4 kJ/mol
barrier: 266 ± 4 kJ/mol

reactant: S=C[C@@]12C=CO[C@@H]1C2
product: C1=CC2=CSC(C2)O1
reaction energy: 55 ± 2 kJ/mol
barrier: 148 ± 2 kJ/mol

reactant: S=C[C@@]12C=CO[C@@H]1C2
product: S=CC1=CCOC=C1
reaction energy: -58 ± 2 kJ/mol
barrier: 160 ± 2 kJ/mol

reactant: S=C[C@@]12C=CO[C@@H]1C2
product: CC1OC=CC1=C=S
reaction energy: -39 ± 2 kJ/mol
barrier: 214 ± 9 kJ/mol

reactant: S=C[C@@]12C=CO[C@@H]1C2
product: C=c1occ/c1=C/S
reaction energy: -66 ± 2 kJ/mol
barrier: 220 ± 9 kJ/mol

reactant: S=C[C@@]12C=CO[C@@H]1C2
product: O=CCC1(C=S)C=C1
reaction energy: 106 ± 2 kJ/mol
barrier: 360 ± 2 kJ/mol

reactant: C=C=NC(C)Br
product: C=C(Br)/N=C/C
reaction energy: -36 ± 2 kJ/mol
barrier: 154 ± 2 kJ/mol

reactant: C=C=NC(C)Br
product: C=CBr.CC#N
reaction energy: -14 ± 2 kJ/mol
barrier: 182 ± 2 kJ/mol

reactant: C=C=NC(C)Br
product: Br.C#C/N=C/C
reaction energy: 125 ± 2 kJ/mol
barrier: 202 ± 2 kJ/mol

reactant: C=C=NC(C)Br
product: Br.C#C/N=C\C
reaction energy: 126 ± 2 kJ/mol
barrier: 220 ± 2 kJ/mol

reactant: C=C=NC(C)Br
product: Br.C=C=NC=C
reaction energy: 90 ± 2 kJ/mol
barrier: 229 ± 2 kJ/mol

reactant: C=C=NC(C)Br
product: C=C=NCCBr
reaction energy: 12 ± 2 kJ/mol
barrier: 298 ± 2 kJ/mol

reactant: C=C=NC(C)Br
product: CC1N=C1CBr
reaction energy: 50 ± 2 kJ/mol
barrier: 302 ± 9 kJ/mol

reactant: C/C(N)=C(/O)NO
product: CC(=[NH2+])C(=N)[O-].O
reaction energy: -114 ± 2 kJ/mol
barrier: 81 ± 9 kJ/mol

reactant: C/C(N)=C(/O)NO
product: C=C(N)C(=N)O.O
reaction energy: -156 ± 2 kJ/mol
barrier: 88 ± 9 kJ/mol

reactant: C/C(N)=C(/O)NO
product: CC(N)(O)C(=N)O
reaction energy: -222 ± 2 kJ/mol
barrier: 90 ± 2 kJ/mol

reactant: C/C(N)=C(/O)NO
product: CC(N)/C(O)=N/O
reaction energy: -74 ± 2 kJ/mol
barrier: 220 ± 2 kJ/mol

reactant: C/C(N)=C(/O)NO
product: C[C@@H](N)[C@@]1(O)NO1
reaction energy: -4 ± 2 kJ/mol
barrier: 252 ± 2 kJ/mol

reactant: C/C(N)=C(/O)NO
product: CC(N)=C=NO.O
reaction energy: 88 ± 2 kJ/mol
barrier: 275 ± 2 kJ/mol

reactant: C/N=C(\CF)C(C)C(C)=O
product: CN/C(CF)=C(/C)C(C)=O
reaction energy: -17 ± 3 kJ/mol
barrier: 224 ± 3 kJ/mol

reactant: C/N=C(\CF)C(C)C(C)=O
product: C=C(O)C(C)/C(CF)=N/C
reaction energy: 43 ± 3 kJ/mol
barrier: 293 ± 3 kJ/mol

reactant: C/N=C(\CF)C(C)C(C)=O
product: C=NC(=C)C(C)C(C)=O.F
reaction energy: 45 ± 3 kJ/mol
barrier: 349 ± 3 kJ/mol

reactant: NC1(N)CNC1=S
product: C=[NH+]C([S-])=C(N)N
reaction energy: 62 ± 9 kJ/mol
barrier: 153 ± 2 kJ/mol

reactant: NC1(N)CNC1=S
product: NC1(N)CN=C1S
reaction energy: 59 ± 2 kJ/mol
barrier: 209 ± 2 kJ/mol

reactant: NC1(N)CNC1=S
product: N=C(N)CNC=S
reaction energy: -56 ± 2 kJ/mol
barrier: 217 ± 2 kJ/mol

reactant: NC1(N)CNC1=S
product: NC1([NH3+])CN=C1[S-]
reaction energy: 131 ± 2 kJ/mol
barrier: 231 ± 2 kJ/mol

reactant: NC1(N)CNC1=S
product: C=C(N)N.N=C=S
reaction energy: 19 ± 2 kJ/mol
barrier: 233 ± 2 kJ/mol

reactant: NC1(N)CNC1=S
product: N[C@@]12CN[C@]1(S)N2
reaction energy: 156 ± 2 kJ/mol
barrier: 272 ± 2 kJ/mol

reactant: C=NC(F)(F)C(O)Cl
product: C=N[C@@]1(F)O[C@H]1Cl.F
reaction energy: 132 ± 2 kJ/mol
barrier: 193 ± 2 kJ/mol

reactant: C=NC(F)(F)C(O)Cl
product: C=NC(F)(F)C=O.Cl
reaction energy: 63 ± 2 kJ/mol
barrier: 194 ± 2 kJ/mol

reactant: C=NC(F)(F)C(O)Cl
product: CN=C(F)F.O=CCl
reaction energy: 39 ± 2 kJ/mol
barrier: 225 ± 2 kJ/mol

reactant: C=NC(F)(F)C(O)Cl
product: C=N[C@@](F)(Cl)[C@@H](O)F
reaction energy: 7 ± 2 kJ/mol
barrier: 252 ± 3 kJ/mol

reactant: C=NC(F)(F)C(O)Cl
product: OC(Cl)/C(F)=N\CF
reaction energy: 13 ± 2 kJ/mol
barrier: 284 ± 2 kJ/mol

reactant: C=NC(F)(F)C(O)Cl
product: C=N/C(F)=C(/O)Cl.F
reaction energy: 91 ± 2 kJ/mol
barrier: 335 ± 2 kJ/mol

reactant: C=NC(F)(F)C(O)Cl
product: C=N/C(F)=C(\O)Cl.F
reaction energy: 82 ± 2 kJ/mol
barrier: 336 ± 2 kJ/mol

reactant: C=NC(F)(F)C(O)Cl
product: C=NC(F)F.O=CCl
reaction energy: 51 ± 2 kJ/mol
barrier: 420 ± 2 kJ/mol